Calculated reactions, lowest barriers found (gas phase, no zero-point energy; products apart)

{
 "reactant": "NC(F)(N=O)P1OO1",
 "reactions_kcal_mol": [
  {
   "product": "N/C(F)=[N+](\\[O-])P1OO1",
   "barrier": 13.8,
   "reaction_energy": -16.8,
   "error": 0.6,
   "type": "[1,2] shift of a group"
  },
  {
   "product": "N/C(F)=[N+](/[O-])P1OO1",
   "barrier": 17.1,
   "reaction_energy": -10.8,
   "error": 0.6,
   "type": "[1,2] shift of a group"
  },
  {
   "product": "N/C(F)=N/OP1OO1",
   "barrier": 18.9,
   "reaction_energy": -42.6,
   "error": 0.7,
   "type": "[1,3] shift of a group"
  },
  {
   "product": "N/C(F)=P/OON=O",
   "barrier": 40.2,
   "reaction_energy": 15.4,
   "error": 0.8
  }
 ]
}

* * *

{
 "reactant": "COC1=CSCC(=C=O)O1",
 "reactions_kcal_mol": [
  {
   "product": "C=C=C=O.COC(=O)C=S",
   "barrier": 36.3,
   "reaction_energy": 18.2,
   "error": 2.1,
   "type": "retro-[4+2] cycloaddition"
  },
  {
   "product": "C=C1OC(C=S)(OC)C1=O",
   "barrier": 39.0,
   "reaction_energy": 4.8,
   "error": 0.7,
   "type": "[3,3] sigmatropic shift"
  }
 ]
}